Calculated barriers (gas phase, electronic energies; relative to separate molecules; closed-shell steps only)

**CNOCC=O.NC1C=C(Cl)C1**

| product | barrier (kcal/mol) |
|---|---|
| CNOCCO[C@@H]1C(Cl)=C[C@H]1N | 47.5 ± 0.8 |

**NC1=C(C(=O)C(=O)F)C1**

| product | barrier (kcal/mol) |
|---|---|
| C=C([C]N)C(=O)C(=O)F | 42.8 ± 0.6 |
| NC1=CC/1=C(\O)C(=O)F | 54.7 ± 0.6 |
| N=C1C[C@@]12C(=O)[C@]2(O)F | 56.3 ± 0.6 |
| N=C1CC1C(=O)C(=O)F | 58.6 ± 0.6 |
| N=C1C/C1=C(\O)C(=O)F | 71.9 ± 1.0 |
| C=C(C=N)C(=O)C(=O)F | 80.7 ± 0.6 |

**C=CC(C=O)(/C=C/C)CF**

| product | barrier (kcal/mol) |
|---|---|
| C=C[C@@H]1[C@H](O)[C@]1(C=C)CF | 54.0 ± 0.7 |
| C[C@@H]1C[C@@H]2[C@H]1[C@@]2(C=O)CF | 62.2 ± 2.1 |
| C#CC.C/C=C(/C=O)CF | 68.9 ± 0.7 |
| C=CC(/C=C/C)=C\F.C=O | 75.8 ± 0.8 |
| C=C=C(/C=C/C)CF.C=O | 84.3 ± 0.7 |
| C[C@@H]1C=C[C@@](C=O)(CF)C1 | 100.6 ± 0.8 |

**C/C(O)=C(/C)Cl.C[C@@H]1C[C@@H]1N=S**

| product | barrier (kcal/mol) |
|---|---|
| CC(=O)[C@@](C)(Cl)SN[C@H]1C[C@H]1C | 0.7 ± 2.2 |